Calculated reactions (electronic energies, gas phase; relative to the pair in contact)

reaction, barrier (kcal/mol)
CC(=O)C#N.O=N[O-] -> C=C([O-])C#N.O=NO | 12.0 ± 0.6
CC(=O)C#N.O=N[O-] -> CC(=O)ON=O.[C-]#N | 15.6 ± 0.6
N#CCCO.O=[N+]=O -> N#[O+].[O-][N+]#CCCO | 39.3 ± 0.6
N#CCCO.O=[N+]=O -> N#CCCO[N+](=O)O | 56.4 ± 0.6
N#COC(F)(F)F.O=[N+]=O -> N#[O+].[O-]N=C=[O+]C(F)(F)F | 44.7 ± 0.7
N#COC(F)(F)F.O=[N+]=O -> N#C[O+]=C(F)F.O=[N+]([O-])F | 72.0 ± 0.7
N#CC1CCC1.O=[N+]=O -> N#C[CH+]C1CC1.O=[NH+][O-] | 47.5 ± 0.6
CN(C)C#N.O=[N+]=O -> C[N+](C)=C=N[O-].N#[O+] | 4.3 ± 0.7
CN(C)C#N.O=[N+]=O -> CN1C/C1=N\[N+](=O)O | 38.2 ± 1.0
CN(C)C#N.O=[N+]=O -> CO[N+](=O)N(C)C#N | 51.5 ± 0.8
COCC#N.O=[N+]=O -> COCC#[N+][O-].N#[O+] | 42.1 ± 0.6
CS(=O)(=O)C#N.O=[N+]=O -> CS(=O)(=O)C#[N+][O-].N#[O+] | 45.7 ± 0.6
CS(=O)(=O)C#N.O=[N+]=O -> CS(=O)#CN=O.O=[N+]=O | 104.9 ± 0.6
N#CN.O=[N+]=O -> N#[O+].[NH2+]=C=N[O-] | 31.1 ± 0.5
N#CN.O=[N+]=O -> N#C[NH2+][O-].N#[O+] | 49.1 ± 0.5